Calculated reactions (gas phase, electronic energies; relative to separate molecules; closed-shell steps only)

Start: C=[N+](C)[O-].COC(=O)OCCl

| product | barrier (kcal/mol) | kind |
|---|---|---|
| COC1(OCCl)OCN(C)O1 | 27.5 ± 0.8 | [3+2] cycloaddition |

* * *

Start: C=[N+](C)[O-].COC(=O)OCC(F)F

| product | barrier (kcal/mol) | kind |
|---|---|---|
| COC1(OCC(F)F)OCN(C)O1 | 26.4 ± 0.9 | [3+2] cycloaddition |
| COC(=O)OCC(F)(F)CN(C)O | 46.1 ± 0.9 | addition |
| C=C(F)F.COC(=O)OCN(C)O | 60.4 ± 0.9 |  |
| C=NOC(OC)(OC)OCC(F)F | 75.2 ± 0.9 |  |

* * *

Start: C=[N+](C)[O-].COC(=O)OCN(C)C

| product | barrier (kcal/mol) | kind |
|---|---|---|
| C=NC.COC1(OCN(C)C)OO1 | 58.8 ± 0.9 |  |
| CON(C)COC(=O)OCN(C)C | 66.4 ± 0.9 |  |

* * *

Start: COC(=O)OC.O=[O+][O-]

| product | barrier (kcal/mol) | kind |
|---|---|---|
| COC(=O)OCOOO | 26.5 ± 2.0 | addition |

* * *

Start: COC(=O)OCc1ccc(Cl)cc1.O=[O+][O-]

| product | barrier (kcal/mol) | kind |
|---|---|---|
| COC(=O)OCC1=CC=C(Cl)[C@H]2OOO[C@@H]12 | 12.4 ± 1.1 | [3+2] cycloaddition |
| COC(=O)OCc1ccc(Cl)cc1OOO | 35.1 ± 2.3 | addition |

* * *

Start: COC(=O)OCc1ccc(N)cc1.O=[O+][O-]

| product | barrier (kcal/mol) | kind |
|---|---|---|
| COC(=O)OCC1=C[C@H]2OOO[C@@]2(N)C=C1 | 10.7 ± 1.1 | cycloaddition |
| COC(=O)OCC1=CC=C(N)[C@H]2OOO[C@@H]12 | 11.8 ± 1.1 | [3+2] cycloaddition |

* * *

Start: C=CCOC(=O)OC.O=[O+][O-]

| product | barrier (kcal/mol) | kind |
|---|---|---|
| COC(=O)OCC1COOO1 | 4.6 ± 0.5 | [3+2] cycloaddition |
| C=C(COC(=O)OC)OOO | 32.6 ± 2.1 | addition |

* * *

Start: COC(=O)OCOc1ccccc1.O=[O+][O-]

| product | barrier (kcal/mol) | kind |
|---|---|---|
| COC(=O)OCOc1ccc(OOO)cc1 | 37.1 ± 2.1 | addition |